Calculated relative energies of isomers, kcal/mol (gas phase, no zero-point energy; best shapes found; from a machine-learned potential)

C=C1C(=C)C2(C)CS[SiH2]N1S2 < C=CN1S[C@]2(C)CS[Si@H]1C2=C < C=CN1SC2=C(C)CS[SiH]1C2 < C#CC1(C)CS[SiH2]N(C=C)S1 < C#CC1(C)CS[SiH]=[N+]([CH-]C)S1
0.0, 3.6 ± 0.8, 5.2 ± 0.8, 30.5 ± 0.8, 61.8 ± 0.8

---

CCCC(=O)C=C(C)C < C=C(C)/C=C(\O)CCC < CCCC1=CC(C)(C)O1
0.0, 9.3 ± 0.4, 22.1 ± 0.4

---

N#C/C=C(\O)C=O < N#CC1OCC1=O < N#CCOC=C=O < N#CC1OC=C1O < N=C=COC=C=O < N#C[C-]1[O+]=CC1O
0.0, 23.8 ± 0.5, 34.3 ± 0.5, 41.8 ± 0.5, 63.1 ± 0.5, 82.4 ± 2.1

---

C[C@H]1O[C@@H](N)[C@H](O)[C@@]1(C)N < C[C@@H](O)[C@](C)(N)[C@@H](O)C=N < C[C@@H](OCN)[C@](C)(N)C=O < C[C@@H](O[C@@H](N)C=O)[C@H](C)N
0.0, 7.7 ± 0.7, 11.4 ± 0.7, 13.5 ± 0.7

---

CC/N=C(\F)[C@@H](C)[C@@H](O)CC < CC[C@H]1[C@H](C)[C@@]1(F)N(C)CO < CCCC(C)/C(F)=[N+](/[O-])CC < CC[C@H]1[C@H](C)[C@@]1(F)N(O)CC
0.0, 20.3 ± 0.8, 44.5 ± 0.8, 48.4 ± 0.8

---

N/C(Cl)=C\C=C=NC=O < NC1(Cl)C=C[C]N1C=O < C=C[C]N(C=O)C(=N)Cl < O=C[NH+]1[C-]=CC2NC21Cl
0.0, 12.0 ± 0.6, 32.7 ± 0.6, 64.8 ± 0.6